Calculated reaction path (gas phase, electronic energies; ±3 kJ/mol)

CCOC(=C=O)OCF → C=C.O=CC(=O)OCF (loss of ethylene)

16
reactant, positions in Å
C 1.747 0.849 -1.060
C 0.238 0.848 -1.113
O -0.316 -0.456 -0.825
C -0.095 -0.880 0.443
C 0.702 -1.907 0.682
O 1.397 -2.826 0.872
O -0.674 -0.224 1.506
C -2.065 -0.254 1.506
F -2.556 0.804 0.781
H 2.157 0.104 -1.740
H 2.120 1.829 -1.352
H 2.105 0.639 -0.053
H -0.191 1.568 -0.418
H -0.126 1.069 -2.113
H -2.390 -0.128 2.534
H -2.437 -1.171 1.051

16
transition state, 137 kJ/mol above the reactant
C 1.341 0.635 -1.176
C -0.019 0.550 -1.569
O -0.713 -1.064 -0.440
C -0.149 -1.129 0.664
C 1.244 -1.470 0.703
O 2.044 -2.303 0.922
O -0.528 -0.379 1.758
C -1.727 0.312 1.630
F -1.504 1.546 1.063
H 2.066 0.304 -1.913
H 1.629 1.558 -0.682
H 1.506 -0.169 -0.275
H -0.746 1.238 -1.169
H -0.301 -0.011 -2.445
H -2.100 0.472 2.635
H -2.427 -0.223 0.992

16
product, -85 kJ/mol relative to the reactant
C 1.740 1.152 -1.209
C 0.483 1.002 -1.625
O -1.209 -1.642 -0.266
C -0.408 -1.166 0.479
C 1.080 -1.511 0.521
O 1.521 -2.434 -0.104
O -0.675 -0.253 1.448
C -2.010 0.174 1.525
F -2.211 1.175 0.621
H 2.548 0.579 -1.641
H 1.995 1.857 -0.430
H 1.692 -0.868 1.169
H -0.327 1.573 -1.194
H 0.229 0.298 -2.405
H -2.144 0.575 2.523
H -2.686 -0.643 1.290

Bond lengths, start to saddle to product (Å; atoms in order): C1–H12 1.09, 1.22, 3.12; C2–O3 1.45, 2.09, 3.42; C5–H12 3.00, 1.65, 1.10